Isomers by computed energy, kcal/mol (electronic energies, gas phase; best shapes found; machine-learned potential)

CC(C)=NC(F)(Cl)C(=O)F < CC(C)=NO/C(F)=C(/F)Cl < C=C(C)N1O[C@@]1(F)[C@@H](F)Cl < C=C(C)NO/C(F)=C(/F)Cl
0.0, 57.5 ± 0.7, 62.0 ± 0.7, 72.5 ± 0.7

CC(=O)CC(=O)OC(C)=O < CC(=O)OC(=O)CCC=O < CC(=O)OC(=O)/C=C/CO < CC(=O)OC(=O)/C=C\CO < CC(=O)OC(=O)CC1CO1 < C=C(OCC=O)OC(C)=O
0.0, 4.3 ± 0.4, 17.5 ± 0.4, 17.9 ± 0.4, 29.2 ± 0.4, 36.5 ± 0.4

CC[C@@](F)(C#N)[C@H]1COCO1 < C=C(OCO)C(F)(C#N)CC < [C-]#[N+][C@@H](C)[C@@H](F)[C@H]1COCO1 < CC[C@@]1(F)[C]N[C@@H]2OC[C@H]1O2
0.0, 8.0 ± 0.8, 20.8 ± 0.8, 32.3 ± 0.8

C/C=C(/F)C(C)=O < C=C/C(F)=C(/C)O < C=C[C@@]1(F)C[C@H]1O
0.0, 10.9 ± 0.5, 26.5 ± 0.5

COCCC(=O)OC(C)=O < COC/C=C(\O)OC(C)=O < C=C(O)OC(=O)CCOC < COC(C)O[C]OC(C)=O
0.0, 16.1 ± 0.4, 20.7 ± 0.4, 51.1 ± 0.4

COCC(=O)OC(=O)CS(C)(=O)=O < COCC(=O)O/C(O)=C\S(C)(=O)=O < COCC(=O)OC(=O)C=S(C)(=O)O < C=S(=O)(O)CC(=O)OC(=O)COC < C=S1(=O)CC(O)(OC(=O)COC)O1
0.0, 16.2 ± 0.9, 29.7 ± 0.9, 46.9 ± 0.9, 53.1 ± 0.9